Calculated relative energies of isomers, kJ/mol (electronic energies, gas phase; best shapes found; machine-learned potential)

| isomer | energy |
|---|---|
| CC1=CCOC(=S)C1=O | 0 |
| CC1=CCOOC1=C=S | 333 ± 3 |
| C/C(=C/C[O-])C(=O)C#[S+] | 350 ± 9 |